Easiest reactions found, calculated (gas phase, electronic energies; reactants and products apart)

From C[C@H](S)[C@H](Cl)CN
  C[C@H](S)[C@@H](N)CCl   Ea = 52.2 ± 0.5 kcal/mol, ΔE 0.6 ± 0.5 kcal/mol
  C/C(S)=C/CN.Cl   Ea = 55.1 ± 0.5 kcal/mol, ΔE 17.8 ± 0.5 kcal/mol
  CC(S)[C-](Cl)C[NH3+]   Ea = 66.1 ± 0.5 kcal/mol, ΔE 62.2 ± 0.5 kcal/mol
  C/C=C(\Cl)CN.S   Ea = 72.8 ± 0.5 kcal/mol, ΔE 19.7 ± 0.5 kcal/mol

* * *

From C[C@]12C=N[C@H]1C2.O=C(Br)N1PS1
  C[C@@]12C[C@@H]1N(P1SN1C(=O)Br)C2   Ea = 35.3 ± 0.9 kcal/mol, ΔE -51.2 ± 0.8 kcal/mol

* * *

From C=NOC(=C)SCCl
  C#N.CC(=O)SCCl   Ea = 20.5 ± 0.6 kcal/mol, ΔE -47.8 ± 0.6 kcal/mol
  ClC/[S+]=C1/CC[N-]O1   Ea = 49.3 ± 0.6 kcal/mol, ΔE 21.4 ± 0.6 kcal/mol
  C=C(CN=O)SCCl   Ea = 74.8 ± 2.1 kcal/mol, ΔE 7.0 ± 0.6 kcal/mol
  C#CSCCl.CN=O   Ea = 77.4 ± 0.6 kcal/mol, ΔE 45.3 ± 0.6 kcal/mol

* * *

From CC#CC1(Cl)NOC1(Cl)Cl
  CC#CC1=NOC1(Cl)Cl.Cl   Ea = 39.8 ± 0.8 kcal/mol, ΔE 4.3 ± 0.7 kcal/mol

* * *

From FC1=C2CC12F.OCC#CC=S
  OCC1=C=CSC2(F)CC1=C2F   Ea = -5.8 ± 0.8 kcal/mol, ΔE -54.0 ± 0.8 kcal/mol

* * *

From C=C1OC[C@H](S)[C@]1(O)N=O
  C=C1OCC2S[NH+]([O-])C12O   Ea = 29.5 ± 0.7 kcal/mol, ΔE 12.1 ± 0.8 kcal/mol
  C=C(OCC=S)/C(O)=N/O   Ea = 32.4 ± 0.7 kcal/mol, ΔE -2.2 ± 0.7 kcal/mol
  C/C(OCC=S)=C(/O)N=O   Ea = 47.3 ± 0.7 kcal/mol, ΔE 8.0 ± 0.7 kcal/mol
  C=C(O/C=C/S)/C(O)=N\O   Ea = 48.4 ± 0.7 kcal/mol, ΔE 4.2 ± 0.7 kcal/mol
  C[C@]12OC[C@H](S1)[C@]2(O)N=O   Ea = 48.9 ± 0.7 kcal/mol, ΔE 5.2 ± 0.7 kcal/mol
  C#COCC(S)/C(O)=N/O   Ea = 52.1 ± 0.7 kcal/mol, ΔE 21.8 ± 0.7 kcal/mol
  C[C@@]1(N=O)OC[C@H](S)C1=O   Ea = 54.3 ± 0.7 kcal/mol, ΔE -7.7 ± 0.7 kcal/mol
  C[C@]12OC[C@H](S)[C@@]1(N=O)O2   Ea = 55.2 ± 0.7 kcal/mol, ΔE 9.4 ± 0.7 kcal/mol

* * *

From C#CC(CCC)(N=C=C)OC
  CCCC(=C=CCC#N)OC   Ea = 18.0 ± 0.8 kcal/mol, ΔE -33.1 ± 0.8 kcal/mol
  C#C/C(=C\CC)OC.CC#N   Ea = 32.2 ± 0.9 kcal/mol, ΔE -10.5 ± 0.8 kcal/mol
  C#C/C(CCC)=N\C=C.C=O   Ea = 42.9 ± 0.8 kcal/mol, ΔE 1.1 ± 0.8 kcal/mol
  C=C=NC(=C=C)CCC.C=O   Ea = 50.1 ± 0.8 kcal/mol, ΔE 10.9 ± 0.8 kcal/mol
  C#C/C(=N\C=C)OC.C=CC   Ea = 53.2 ± 0.8 kcal/mol, ΔE 6.7 ± 0.8 kcal/mol
  C=C=NC(=C=C)OC.C=CC   Ea = 63.2 ± 0.8 kcal/mol, ΔE 27.4 ± 0.8 kcal/mol

* * *

From C/C=C1\NSCC1SN
  CCC1=CCSN1.N=S   Ea = 46.0 ± 0.7 kcal/mol, ΔE 39.4 ± 2.1 kcal/mol
  C[C@H]1NS[C@H]2CSN[C@H]12   Ea = 88.2 ± 0.7 kcal/mol, ΔE -2.8 ± 0.6 kcal/mol

* * *

From C#C/C=C\C=C.[CH2-][S+](C)C
  [CH-]=C=C/C=C\CC[S+](C)C   Ea = 14.1 ± 0.8 kcal/mol, ΔE -7.6 ± 0.8 kcal/mol
  C=C/C=C\[C-]=C/C[S+](C)C   Ea = 17.0 ± 0.8 kcal/mol, ΔE -6.0 ± 0.7 kcal/mol
  [CH-]=C=CC(C=C)C[S+](C)C   Ea = 23.1 ± 0.7 kcal/mol, ΔE -1.1 ± 0.7 kcal/mol
  C#CC([CH-]C=C)C[S+](C)C   Ea = 25.0 ± 0.7 kcal/mol, ΔE 1.1 ± 0.7 kcal/mol

* * *

From CN1ON=C1Cl.N=C=NO
  CN1ONC1(Cl)N(O)C#N   Ea = 24.0 ± 0.7 kcal/mol, ΔE -11.2 ± 0.7 kcal/mol
  CN1ONC1(Cl)C(=N)N=O   Ea = 42.2 ± 0.7 kcal/mol, ΔE -2.2 ± 0.7 kcal/mol

* * *

From C/C=C/C(N)(O)O
  C/C=C/C(N)=O.O   Ea = 34.6 ± 0.5 kcal/mol, ΔE -6.2 ± 0.5 kcal/mol
  C/C=C/C(=O)O.N   Ea = 36.2 ± 0.5 kcal/mol, ΔE -6.4 ± 0.5 kcal/mol
  C/C=C/C(=N)O.O   Ea = 50.0 ± 0.5 kcal/mol, ΔE 4.3 ± 0.5 kcal/mol
  C=CC.NC(=O)O   Ea = 71.1 ± 0.5 kcal/mol, ΔE -8.6 ± 0.5 kcal/mol
  CC[C@H]1O[C@]1(N)O   Ea = 74.6 ± 0.5 kcal/mol, ΔE 13.2 ± 0.5 kcal/mol
  CCC1NC1(O)O   Ea = 80.2 ± 0.5 kcal/mol, ΔE 15.8 ± 0.5 kcal/mol

* * *

From [N-]=[N+]=N/C([O-])=C/C[SiH3]
  [O-]C1=NN=NC1C[SiH3]   Ea = 24.6 ± 0.6 kcal/mol, ΔE -22.8 ± 0.6 kcal/mol